Loss of ethylene, calculated barrier and reaction energy (gas phase, electronic energies; products apart; closed-shell steps only; machine-learned potential, ±0.7 kcal/mol)

(barrier, reaction energy; kcal/mol)
- CCC/C(S)=C(\O)CC → C=C.C=C(S)C(O)CC: 64.6, +30.3
- C=C(CSC)N(CC)CC → C=C.CC/N=C(/C)CSC: 60.5, +17.1
- C=C(OCC)N(P)C(N)=O → C=C.CC(=O)N(P)C(N)=O: 45.4, -4.3
- C=C(CSC)N(CC)CC → C=C.CC/N=C(\C)CSC: 58.2, +14.6
- CCOC1=CCC(=O)O1 → C=C.O=C1CCC(=O)O1: 41.0, -2.4
- CC/C=C(\N)NCC → C=C.CCCC(=N)N: 51.7, +11.3